Computed barriers and reaction energies (gas phase, electronic energies; relative to separate molecules)

C=C[CH:4]=[CH2:3].O[CH2:2]C1=[CH:1]CC1 → C=C[C@H:4]([C@@H:1]1CC/C1=[CH:2]/O)[CH3:3] (addition): broken C2–H5; formed C1–C4, H5–C3; barrier 33 ± 1 kcal/mol   energy change -28 ± 1 kcal/mol

* * *

C(C=[CH2:4])=[CH2:3].C1=C([C:1]#[CH:2])CC1 → C1=C[CH2:4][CH:2]=[C:1](C2=CCC2)[CH2:3]1 ([4+2] cycloaddition): formed C1–C3, C2–C4; barrier 23 ± 1 kcal/mol   energy change -61 ± 1 kcal/mol

C(C1=[CH:1]CC1)#[CH:2].C=C[CH:4]=[CH2:3] → C=C[C@H:4]1[CH:2]=C=C2CC[C@H:1]2[CH2:3]1 ([4+2] cycloaddition): formed C1–C3, C2–C4; barrier 32 ± 1 kcal/mol   energy change -13 ± 1 kcal/mol

* * *

C(C=[CH2:4])=[CH2:3].C[Si](C)(C)[C:2]1=[CH:1]CC1 → C[Si](C)(C)[C@:2]12CC[C@H:1]1[CH2:4]C=C[CH2:3]2 ([4+2] cycloaddition): formed C1–C4, C2–C3; barrier 21 ± 1 kcal/mol   energy change -42 ± 1 kcal/mol

C(C=[CH2:3])=[CH2:2].C[Si](C)(C1=CCC1)[CH3:1] → C[Si](C)(C1=CCC1)[CH2:1][CH2:3]/C=C\[CH3:2] (addition): broken C1–H4; formed C1–C3, H4–C2; barrier 56 ± 2 kcal/mol   energy change -19 ± 1 kcal/mol